Calculated relative energies of isomers, kcal/mol (electronic energies, gas phase; best shapes found)

isomer,energy
COC(=O)PNCC=N,0.0
COC(=O)/N=C\CNP,2.2 ± 0.6
COC1(O)N=CCNP1,8.0 ± 0.6
CO/C(O)=N/CCN=P,14.6 ± 0.6

isomer,energy
CC(F)(CCl)CBr,0.0
CC(F)(Br)CCCl,0.8 ± 0.5
CC(F)(Cl)CCBr,0.9 ± 0.5
CCC(F)(Br)CCl,2.4 ± 0.5
CC(Cl)(CF)CBr,2.5 ± 0.5

isomer,energy
C#C/C(=N/C)C(C)F,0.0
C=C=C(F)C(C)N=C,1.7 ± 0.6
C#CC(F)(C=C)NC,3.4 ± 0.6
C=C=C(F)N(C)C=C,5.7 ± 0.6
C#C[C@]1(F)[C@H](C)N1C,13.7 ± 0.6

isomer,energy
C=CSSCC,0.0
CCSC1CS1,3.7 ± 0.4
CCSCC=S,5.6 ± 0.4

isomer,energy
CC[C@H]1CCO[C@@]1(N)CC,0.0
CC[C@H]1CCOC[C@]1(C)N,4.5 ± 0.7
CCCCCOC(=N)CC,6.5 ± 0.7
CCC(=N)C(CC)CCO,10.3 ± 0.7
CC/C(N)=C(/CC)CCO,13.8 ± 0.7

isomer,energy
C/C=C1\CCCC1=C=O,0.0
C[C@H]1C(=O)C2=CCC[C@@H]21,10.5 ± 0.4
C=CCC(=C=C=O)CC,30.3 ± 0.4

isomer,energy
CN1NC(F)CCC1=O,0.0
C/N=N/CCCC(=O)F,9.1 ± 0.6
CN1C(=O)CCCN1F,36.1 ± 0.6
CN1C(O)=CCCN1F,56.8 ± 0.6

isomer,energy
C=N/C(=C/C#N)CC,0.0
CCC1=NCC1=C=N,30.5 ± 0.6
C=NC(=C=C=N)CC,39.4 ± 0.6
CCC1=C(C#N)N1C,55.3 ± 0.6
CCC1=NCNC#C1,59.3 ± 0.6

isomer,energy
O=N/N=C1/N=CC1C(F)=S,0.0
FN1ON=C2N=CC2C1=S,61.4 ± 0.7
O=NC1=[N+]=CC1/C([S-])=N\F,63.4 ± 2.1
O=NC1=[N+]=CC1/C([S-])=N/F,63.9 ± 2.1
FN1ON=C=N/C=C\C1=S,64.9 ± 0.7

isomer,energy
N=Nc1c[nH]cc1CO,0.0
N=NC1=C(CO)C=NC1,12.1 ± 0.7
N=NC1=CNCC12CO2,30.8 ± 0.6